Calculated start, saddle point and product (electronic energies, gas phase; machine-learned potential, ±0.6 kcal/mol)

COC/C=C/B(O)O → C=CCB(O)O.C=O (loss of formaldehyde)

Start (Å)
C 0.41 -0.13 0.62
C -0.92 -0.23 0.55
B -1.87 0.92 0.99
O -1.32 2.08 1.46
O -3.22 0.70 0.88
C 1.36 -1.22 0.21
O 2.33 -0.78 -0.72
C 1.76 -0.48 -1.97
H 0.87 0.78 0.98
H -1.35 -1.15 0.17
H -1.95 2.75 1.72
H -3.77 1.43 1.16
H 0.80 -2.07 -0.19
H 1.93 -1.57 1.08
H 1.06 0.36 -1.91
H 2.57 -0.21 -2.64
H 1.22 -1.34 -2.38

Saddle point (Å), 49.5 kcal/mol above the start
C 0.58 -0.42 1.13
C -0.57 -0.26 0.34
B -1.45 1.04 0.41
O -0.91 2.14 0.99
O -2.70 0.98 -0.15
C 1.38 -1.51 0.86
O 2.02 -0.93 -0.91
C 1.09 -0.46 -1.68
H 1.00 0.44 1.63
H -1.08 -1.17 0.04
H -1.47 2.92 1.00
H -3.20 1.80 -0.11
H 0.94 -2.41 0.46
H 2.36 -1.61 1.31
H 0.08 -0.12 -0.90
H 1.26 0.54 -2.08
H 0.58 -1.15 -2.35

Product (Å), 9.1 kcal/mol from the start
C 0.49 -0.10 0.68
C -0.71 0.12 -0.18
B -1.78 1.10 0.44
O -1.34 2.10 1.26
O -3.09 0.91 0.10
C 0.91 -1.29 1.11
O 3.50 -1.47 -1.98
C 2.38 -1.05 -1.86
H 1.04 0.79 0.98
H -1.18 -0.83 -0.44
H -2.02 2.69 1.60
H -3.71 1.54 0.47
H 0.38 -2.20 0.84
H 1.78 -1.39 1.74
H -0.40 0.58 -1.13
H 2.18 0.03 -1.72
H 1.49 -1.70 -1.89

Bond lengths, start to saddle to product (Å; atoms in order): C6–O7 1.42, 1.97, 4.03; C8–H15 1.09, 1.32, 3.30; C2–H15 3.21, 1.41, 1.10